Computed reactions, easiest found (gas phase, electronic energies; relative to separate molecules; from a machine-learned potential, ±0.03 eV)

# C=P.N#Cc1ccc[nH]1
* CPC1C=NC(C#N)=C1, reaction energy -0.54 eV; activation energy 1.35 eV  (addition)
* CPC1C=CN=C1C#N, reaction energy -0.49 eV; activation energy 1.41 eV  (addition)
* C1=NPCC2C=CNC=12, reaction energy +1.04 eV; activation energy 1.60 eV  ([4+2] cycloaddition)
* C1=NCPC2C=CNC=12, reaction energy +1.32 eV; activation energy 1.62 eV  ([4+2] cycloaddition)
* N#CC1=NC=CC1CP, reaction energy -0.21 eV; activation energy 1.68 eV  (addition)
* C=PC1(C#N)C=CCN1, reaction energy +0.25 eV; activation energy 1.86 eV  (addition)
* CPn1cccc1C#N, reaction energy -1.48 eV; activation energy 1.90 eV  (addition)